Isomers by computed energy, kcal/mol (gas phase, no zero-point energy; best shapes found; ±0.6 kcal/mol)

| isomer | energy |
|---|---|
| C/C=C/CN/C=C/S | 0.0 |
| CC[C@H]1CN[C@H]1C=S | 4.6 |
| CC[C@H]1CN2[C@H]1[C@H]2S | 18.7 |
| CC[C@H]1C[NH2+][C@H]1[C-]=S | 60.5 |